[1,3] hydrogen shift, calculated (electronic energies, gas phase; closed-shell steps only; from a machine-learned potential)

(barrier, reaction energy; eV)
- O=C(O)Cc1cc(CF)n[nH]1 → [O-]/C(O)=C\C1=CC(CF)=N[NH2+]1: 3.65 ± 0.03, +1.74 ± 0.03
- C=C(N)/C=C/F → CC(=N)/C=C/F: 2.77 ± 0.02, -0.15 ± 0.02
- C=C(O)B1OCCC=CS1 → CC(=O)B1OCCC=CS1: 2.73 ± 0.03, -0.15 ± 0.03
- CC(=O)Nc1cc(C)n[nH]1 → C/C(O)=N\c1cc(C)n[nH]1: 2.05 ± 0.03, +0.47 ± 0.03
- C/C(CSN)=N/N=C=O → C=C(CSN)NN=C=O: 3.11 ± 0.03, +0.59 ± 0.03
- NP1CCCCN1 → [NH-]P1CCCC[NH2+]1: 2.04 ± 0.02, +1.33 ± 0.02
- C=CCc1cc(C(N)=O)n[nH]1 → C=CCc1cc(C(=N)O)n[nH]1: 2.23 ± 0.03, +0.56 ± 0.03
- C=CCc1cc(C(C)=O)[nH]n1 → C=C/C=C1/C/C(=C(/C)[O-])[NH+]=N1: 4.68 ± 0.09, +1.57 ± 0.03
- OC=C=C=C(O)Cl → O=C(Cl)C=C=CO: 1.97 ± 0.02, -1.23 ± 0.02
- CS(=O)(=O)c1ccn[nH]1 → C=S(=O)(O)c1ccn[nH]1: 2.79 ± 0.03, +2.07 ± 0.03
- CS(=O)(=O)c1cc(CC#N)n[nH]1 → C=S(=O)(O)c1cc(CC#N)n[nH]1: 2.79 ± 0.04, +2.05 ± 0.04
- CB1OC=C(C)CC1=O → CB1OC=C(C)C=C1O: 2.55 ± 0.03, -0.51 ± 0.03
- CC1CCOCCC1=O → CC1CCOCC=C1O: 2.93 ± 0.02, +0.52 ± 0.02
- CCc1cc(S(C)(=O)=O)n[nH]1 → C=S(=O)(O)c1cc(CC)[nH]n1: 2.75 ± 0.03, +2.03 ± 0.03
- C/C(=C\N)C(C)N → C[C@@H](C=N)[C@H](C)N: 3.09 ± 0.02, -0.09 ± 0.02